Retro-[4+2] cycloaddition: 10 computed examples (electronic energies, gas phase; products apart; closed-shell steps only; ±0.03 eV)

(barrier, reaction energy; eV)
C[C@H]1[C@@H]2N=C[C@@]1(C)C(=O)N2>>CC1=CN=CC1C.N=C=O  2.07  0.69
CC1=C(N)NC(=O)PN1>>CC(=N)C(=N)N.O=C=P  2.27  1.22
CC1CSC(C#N)=C=C1S>>C=CC.N#CC(=S)C#CS  2.06  1.34
S=CC1=C=COC(S)O1>>O=CC#CC=S.O=CS  0.62  -0.64
CC1=C(C)C(=S)CCC1>>C=C.C=C(C)C(C)=C=S  3.42  2.30
F[C@H]1OC2=CC[C@@H]1C=C2>>C1=CC=CCC=1.O=CF  1.63  -0.03
C=C1CNC=C(C)C1>>C=C(C)C=N.C=C=C  3.21  1.98
O=C1OC=CCP1>>C=CC=O.O=C=P  2.09  1.20
CC1(C)COOC=C1S>>C=O.CC(C)=C(S)C=O  0.47  -1.61
CC1=C(F)CCPC1C>>C=C(F)/C(C)=C/C.C=P  2.34  1.99